Easiest reactions found, calculated (gas phase, no zero-point energy; products apart)

C/C=C\CC(=O)O
  C=CCC.O=C=O   ΔE -0.19 ± 0.01 eV, activation energy 1.95 ± 0.01 eV  (loss of carbon dioxide)
  C=CC=C.O=CO   ΔE 1.15 ± 0.01 eV, activation energy 2.98 ± 0.01 eV  (loss of formic acid)
  C/C=C\C=C(O)O   ΔE 0.89 ± 0.01 eV, activation energy 3.04 ± 0.01 eV  ([1,3] hydrogen shift)
  CC1CCC(=O)O1   ΔE -0.47 ± 0.01 eV, activation energy 3.11 ± 0.01 eV
  C[C@@H]1O[C@]2(O)C[C@H]12   ΔE 2.10 ± 0.01 eV, activation energy 3.28 ± 0.01 eV
  O.O=C1CC=CC1   ΔE 0.63 ± 0.01 eV, activation energy 3.53 ± 0.01 eV  (loss of water)


OCC#CCC1(Br)OCCO1
  Br.OCC#CC=C1OCCO1   ΔE 0.79 ± 0.04 eV, activation energy 1.03 ± 0.03 eV  (loss of hydrogen bromide)
  OCC1=C(Br)CC12OCCO2   ΔE -0.20 ± 0.03 eV, activation energy 2.05 ± 0.04 eV
  O=C(CC#CCO)OCCBr   ΔE -0.55 ± 0.03 eV, activation energy 2.29 ± 0.03 eV
  OCC#C/C=C(/Br)OCCO   ΔE 0.75 ± 0.03 eV, activation energy 3.18 ± 0.03 eV
  BrC1(C/C=C2\CO2)OCCO1   ΔE 0.20 ± 0.03 eV, activation energy 3.49 ± 0.03 eV
  C#CCC1(Br)OCCO1.C=O   ΔE 0.87 ± 0.03 eV, activation energy 3.89 ± 0.03 eV  (loss of formaldehyde)


CON(C)C=C1CC1
  C/N=C\C1CC1.C=O   ΔE -1.45 ± 0.02 eV, activation energy 1.42 ± 0.03 eV  (loss of formaldehyde)
  COC1N(C)C12CC2   ΔE -1.00 ± 0.02 eV, activation energy 2.41 ± 0.09 eV